Addition: 10 computed examples (electronic energies, gas phase; relative to separate molecules; closed-shell steps only; from a machine-learned potential, ±0.7 kcal/mol)

barrier in kcal/mol
C#N.NC(=O)[SiH2]Cl>>N=COC(=N)[SiH2]Cl  29.8
C=C=NC#CCl.S=C1CN=CO1>>C=C=N/C=C(\Cl)C1N=CC(=S)O1  33.6
C=CC(=C)C.C=CC[SiH2]Cl>>C=C(C)C(C)C/C=C\[SiH2]Cl  34.4
N#C[SiH2]Cl.O=[O+][O-]>>N#C[SiH](Cl)OOO  15.1
CS.Cl[SiH2]c1ccc(Cl)cc1>>SC[C@@]1([SiH2]Cl)C=C[C@H](Cl)C=C1  77.0
Cl[SiH2]c1cccs1.c1ccoc1>>Cl[SiH2]c1cc(C2C=CCO2)cs1  56.6
C1=CCC=C1.CC(=O)N[SiH2]Cl>>C/C(=N/[SiH2]Cl)OC1C=CCC1  47.7
C=CC(=C)OC.F[SiH2]Cl>>CO/C(C)=C/C[SiH](F)Cl  32.6
Oc1ccccc1.[SiH3][SiH2]Cl>>OC1=C[C@H]([Si@@H]([SiH3])Cl)C=CC1  45.7
C=CC(=C)C.CC[SiH2]Cl>>C/C=C(\C)C[SiH](Cl)CC  50.5